Lowest calculated barriers found (gas phase, electronic energies; reactants and products apart)

Reactions of C#CCC=C.c1ccncc1

| product | barrier (kcal/mol) | reaction energy (kcal/mol) |
|---|---|---|
| C#CC[C@@H]1C[C@H]2C=C[C@@H]1C=N2 | 29.4 ± 0.8 | -6.7 ± 0.8 |
| C=CCC1=C[C@@H]2C=C[C@H]1C=N2 | 34.2 ± 0.8 | -13.8 ± 0.8 |
| C=CCC1=C[C@@H]2C=C[C@H]1N=C2 | 35.0 ± 0.8 | -13.7 ± 0.8 |
| C#C/C=C\CC1C=CC=CN1 | 35.8 ± 0.8 | 3.8 ± 0.8 |
| C=CCC1=CN2C=CC1C=C2 | 49.4 ± 0.8 | 9.1 ± 0.8 |
| C#CC/C=C\C1C=CCC=N1 | 58.0 ± 0.8 | 10.8 ± 0.8 |

Reactions of C#CN(C)C.c1ccncc1

| product | barrier (kcal/mol) | reaction energy (kcal/mol) |
|---|---|---|
| CN(C)C1=C[C@@H]2C=C[C@H]1N=C2 | 36.4 ± 0.8 | -18.0 ± 0.8 |

Reactions of C#CC(C)C.c1ccncc1

| product | barrier (kcal/mol) | reaction energy (kcal/mol) |
|---|---|---|
| CC(C)C1=C[C@@H]2C=C[C@H]1C=N2 | 34.0 ± 0.8 | -13.2 ± 0.8 |
| CC(C)=C=CC1C=CN=CC1 | 46.2 ± 0.8 | 5.4 ± 0.8 |
| CC(C)=C=CC1C=CC=NC1 | 47.7 ± 0.8 | 6.3 ± 0.8 |

Reactions of C#C[SiH3].c1ccncc1

| product | barrier (kcal/mol) | reaction energy (kcal/mol) |
|---|---|---|
| [SiH3]C1=C[C@@H]2C=C[C@H]1C=N2 | 32.1 ± 0.7 | -8.1 ± 0.6 |
| [SiH3]C1=C[C@@H]2C=C[C@H]1N=C2 | 32.3 ± 0.6 | -7.9 ± 0.6 |
| C#C[SiH2]C1C=CCN=C1 | 42.0 ± 0.7 | 1.2 ± 0.6 |
| C#C[SiH2]C1C=CCC=N1 | 45.0 ± 0.7 | 1.9 ± 0.7 |
| [SiH3]C1=CN2C=CC1C=C2 | 47.4 ± 0.6 | 14.4 ± 0.7 |
| C#C[SiH2]N1C=CCC=C1 | 51.9 ± 0.6 | -13.2 ± 0.6 |
| [SiH2]=C=CC1CC=CC=N1 | 55.8 ± 0.7 | 28.3 ± 0.6 |
| [SiH2]=C=CC1C=CC=NC1 | 56.8 ± 0.6 | 29.1 ± 0.6 |

Reactions of C#CCF.c1cc[nH]c1

| product | barrier (kcal/mol) | reaction energy (kcal/mol) |
|---|---|---|
| FC=C=CC1C=CNC1 | 44.0 ± 0.6 | 0.6 ± 0.6 |
| C=C(CF)C1C=CN=C1 | 50.2 ± 0.7 | -22.3 ± 0.6 |
| FC/C=C/C1C=CN=C1 | 51.2 ± 0.6 | -22.0 ± 0.6 |
| C=C(CF)n1cccc1 | 56.2 ± 0.6 | -36.9 ± 0.6 |

Reactions of C#CCN.c1cc[nH]c1

| product | barrier (kcal/mol) | reaction energy (kcal/mol) |
|---|---|---|
| NCC1=C[C@@H]2C=C[C@H]1N2 | 30.5 ± 0.6 | -5.8 ± 0.6 |
| C=C(CN)C1C=CN=C1 | 49.8 ± 0.6 | -19.9 ± 0.6 |
| NC/C=C/C1C=CN=C1 | 52.9 ± 0.6 | -19.4 ± 0.6 |
| C=C(CN)n1cccc1 | 55.5 ± 0.6 | -36.3 ± 0.6 |
| C#CCNC1C=CCN1 | 68.1 ± 0.6 | 9.5 ± 0.6 |
| N[C@@H]1C=C1[C@H]1C=CNC1 | 75.9 ± 0.7 | 15.8 ± 0.6 |
| N/C=C/Cn1cccc1 | 81.3 ± 0.6 | -37.8 ± 0.6 |

Reactions of C#CCl.c1cc[nH]c1

| product | barrier (kcal/mol) | reaction energy (kcal/mol) |
|---|---|---|
| ClC1=C[C@@H]2C=C[C@H]1N2 | 27.6 ± 0.6 | -12.8 ± 0.6 |
| Cl/[C-]=C/[NH+]1C=CC=C1 | 46.8 ± 0.6 | 40.1 ± 0.6 |
| ClC#CC1C=CCN1 | 51.2 ± 0.6 | 3.7 ± 0.6 |
| C=C(Cl)C1C=CN=C1 | 51.2 ± 0.6 | -28.6 ± 0.6 |
| Cl/C=C/C1C=CN=C1 | 53.4 ± 0.6 | -27.3 ± 0.6 |

Reactions of C#CC(=O)OC.c1cc[nH]c1

| product | barrier (kcal/mol) | reaction energy (kcal/mol) |
|---|---|---|
| COC1=C=C[C@@H]2C=CN[C@@H]2O1 | 38.6 ± 0.8 | 28.9 ± 0.8 |
| C#C[C@@](O)(OC)[C@@H]1C=CN=C1 | 48.3 ± 0.8 | 17.0 ± 0.8 |
| C#CC(O)(OC)n1cccc1 | 54.1 ± 0.8 | 4.0 ± 0.8 |

Reactions of C#CCC(C)=O.c1cc[nH]c1

| product | barrier (kcal/mol) | reaction energy (kcal/mol) |
|---|---|---|
| C#CC[C@@]1(C)O[C@H]2C=C[C@@H]1N2 | 31.7 ± 0.8 | 14.0 ± 0.8 |
| C#CC[C@@](C)(O)[C@@H]1C=CN=C1 | 42.2 ± 0.8 | 4.4 ± 0.8 |
| C#CCC(=C)OC1CC=CN1 | 47.5 ± 0.8 | 15.7 ± 0.8 |
| CC(=O)C/[C-]=C/[NH+]1C=CC=C1 | 55.2 ± 0.8 | 54.1 ± 0.8 |
| CC(=O)C/C=C/C1C=CN=C1 | 55.4 ± 0.8 | -19.7 ± 0.8 |

Reactions of C#COC(F)(F)F.c1cc[nH]c1

| product | barrier (kcal/mol) | reaction energy (kcal/mol) |
|---|---|---|
| [CH-]=C(OC(F)(F)F)[NH+]1C=CC=C1 | 41.4 ± 0.8 | 39.7 ± 0.8 |
| C=C(OC(F)(F)F)C1C=CN=C1 | 48.8 ± 0.9 | -34.0 ± 0.8 |

Reactions of C#CC#C.c1cc[nH]c1

| product | barrier (kcal/mol) | reaction energy (kcal/mol) |
|---|---|---|
| C1=C=C[C@@H]2NC=C[C@@H]2C=1 | 43.2 ± 0.6 | 17.0 ± 0.6 |
| C#CC(=C)C1C=CN=C1 | 51.1 ± 0.7 | -18.6 ± 0.6 |
| C#C/C=C/C1C=CN=C1 | 54.7 ± 0.6 | -19.1 ± 0.6 |
| C=C=C=Cc1cc[nH]c1 | 55.5 ± 0.6 | -34.0 ± 0.6 |

Reactions of C#CC(=O)O.[SiH4]

| product | barrier (kcal/mol) | reaction energy (kcal/mol) |
|---|---|---|
| C=C=C(O)O[SiH3] | 33.1 ± 0.4 | -27.2 ± 0.4 |
| C=C([SiH3])C(=O)O | 41.1 ± 0.4 | -50.8 ± 0.4 |
| C#CC(O)O[SiH3] | 43.0 ± 0.4 | -25.4 ± 0.4 |
| C#CC(=O)O[SiH3].[H][H] | 46.0 ± 0.4 | -15.2 ± 0.4 |
| C#CC=O.O[SiH3] | 49.2 ± 0.5 | -15.2 ± 0.4 |
| OC(O)=C=C[SiH3] | 54.4 ± 0.4 | -6.7 ± 0.4 |